Calculated relative energies of isomers, kcal/mol (gas phase, no zero-point energy; best shapes found; machine-learned potential)

C/C=N/OC(C)C  0
C=CNOC(C)C  14 ± 1
CC(C)ON1CC1  26 ± 1

C=C1C(=O)N=CC1=S  0
[C-]#[N+]C(=O)C(C)=C=S  23 ± 1
C=C1S/C1=C/N=C=O  23 ± 1
[C-]#[N+]C(=O)C(=C)C=S  27 ± 1
C=C1C(=O)[NH+]=C=C1[S-]  34 ± 1
C=C1C(=O)N=C=C1S  61 ± 2